Calculated reactions, lowest barriers found (electronic energies, gas phase; products apart; ±0.8 kcal/mol)

NC(=O)COC(=O)OCCCO

| product | barrier (kcal/mol) | reaction energy (kcal/mol) |
|---|---|---|
| N=C(O)COC(=O)OCCCO | 49.7 | 11.0 |
| N/C(O)=C\OC(=O)OCCCO | 64.9 | 26.1 |
| O=C1COC(=O)N1.OCCCO | 67.0 | 8.0 |
| [NH3+]/C([O-])=C\OC(=O)OCCCO | 84.7 | 43.6 |
| COC(=O)OCCCO.N=C=O | 91.1 | 15.7 |
| C=O.CCOC(=O)OCC(N)=O | 98.8 | 17.0 |

CS(=O)COC(=O)OCC(=O)O

| product | barrier (kcal/mol) | reaction energy (kcal/mol) |
|---|---|---|
| CS(=O)COC1(O)OCC(=O)O1 | 44.5 | 11.0 |
| C[S+](O)[CH-]OC(=O)OCC(=O)O | 48.5 | 27.3 |
| [CH2-][S+](O)COC(=O)OCC(=O)O | 52.1 | 29.3 |
| [CH2-][S+]1COC(O)(OCC(=O)O)O1 | 53.6 | 29.4 |
| CCS(=O)OC(=O)OCC(=O)O | 72.5 | -9.2 |
| CS(=O)COC(=O)OC=C(O)O | 76.8 | 26.3 |